Computed reactions and their energies (gas phase, electronic energies; relative to the pair in contact; products in contact; ±0.8 kcal/mol)

C=C(C)/C=C/CCl.CC(=O)[O-]
1. C=C(C)/C=C/COC(C)=O.[Cl-]; energy change -10.8 kcal/mol
2. C=CC(OC(C)=O)C(=C)C.[Cl-]; energy change -6.3 kcal/mol
3. C=C(C)OC(C)=O.[CH-]=CCCl; energy change 66.5 kcal/mol
CC#[O+].ClC/C=C/c1ccncc1
1. CC1=[O+][C@@H]2C=C(/C=C/CCl)[C@H]1C=N2; energy change 6.3 kcal/mol
CC#[O+].CC(C)/C=C/CCl
1. CC(=[OH+])C(/C=C\Cl)C(C)C; energy change -17.5 kcal/mol
CC#[O+].CC(C)(C)/C=C/CCl
1. CC(=[OH+])C(/C=C\Cl)C(C)(C)C; energy change -17.3 kcal/mol
2. CC(C)=O.C[C+](C)/C=C/CCl; energy change -8.2 kcal/mol
CC#[O+].COC/C=C/CCl
1. COCC(/C=C/Cl)C(C)=[OH+]; energy change -24.2 kcal/mol
CC#[O+].ClC/C=C/C1CC1
1. C[C@@H](CCl)[C@@H](C#[O+])C1CC1; energy change -20.3 kcal/mol